Isomers, calculated energies in kcal/mol (gas phase, no zero-point energy; best shapes found; from a machine-learned potential)

| isomer | energy |
|---|---|
| CSC1=C(Cl)C(Br)C1=S | 0.0 |
| CSC(=C=S)/C(Cl)=C/Br | 4.0 ± 0.6 |
| C/[S+]=C1\C([S-])=C(Cl)C1Br | 19.5 ± 0.6 |
| C/[S+]=C1\C([S-])=C(Br)C1Cl | 21.0 ± 0.6 |
| CSC1=C(Cl)C=C1SBr | 34.7 ± 0.7 |
| CSC1=C(Cl)C(Br)=C1S | 39.7 ± 0.7 |

---

| isomer | energy |
|---|---|
| COC(C)(O)C(C)=O | 0.0 |
| C=C(O)C(C)(O)OC | 11.7 ± 0.3 |
| CO[C@@]1(C)O[C@@]1(C)O | 16.8 ± 0.3 |
| CO[C@@]1(C)O[C@]1(C)O | 19.4 ± 0.3 |
| CO/C(C)=C(\O)CO | 20.6 ± 0.3 |

---

| isomer | energy |
|---|---|
| N/C=C\C(N)=O | 0.0 |
| N/C=C/C(N)=O | 4.8 ± 0.4 |
| N=CCC(N)=O | 6.7 ± 0.4 |
| N=C/C=C(\N)O | 18.1 ± 0.4 |
| N=CCC(=N)O | 19.9 ± 0.4 |

---

| isomer | energy |
|---|---|
| Cc1ccc(C#N)[nH]1 | 0.0 |
| C/C=C1\CC(C#N)=N1 | 47.2 ± 0.6 |
| CC#CCC(=N)C#N | 49.3 ± 0.6 |
| C=C=C1CC1(N)C#N | 72.4 ± 0.6 |
| CC1=C=CC(=N)C=N1 | 77.1 ± 2.1 |